Computed reactions and their energies (electronic energies, gas phase; products apart; closed-shell steps only; machine-learned potential, ±0.7 kcal/mol)

# CN/C(CO)=C1\CCC1N

| product | reaction energy (kcal/mol) |
|---|---|
| C=O.CN/C=C1\CCC1N | 21.4 |